Calculated reaction energies (gas phase, electronic energies; reactants and products apart; closed-shell steps only)

N=C([SiH3])Cc1ccco1
* C=C1CC=CO1.N#C[SiH3], reaction energy +13.9 ± 0.6 kcal/mol
* N=C1CC2(C=CCO2)[SiH2]1, reaction energy +21.0 ± 0.6 kcal/mol
* C=C1CC=CO1.N=C=[SiH2], reaction energy +59.5 ± 0.6 kcal/mol
* Cc1ccco1.N#C[SiH3], reaction energy -4.4 ± 0.6 kcal/mol
* C=C=CC(=O)CC(=N)[SiH3], reaction energy +26.8 ± 0.6 kcal/mol

CSC(C)=N.O
* CSC(C)(N)O, reaction energy -7.3 ± 0.4 kcal/mol  (addition)
* CC(=N)O.CS, reaction energy +0.7 ± 0.4 kcal/mol
* CC(N)=S.CO, reaction energy +5.4 ± 0.4 kcal/mol
* C.CSC(=N)O, reaction energy +0.2 ± 0.4 kcal/mol

C/C(Cl)=C1\C(=O)COC1N
* C=C(Cl)C1=C(O)COC1N, reaction energy +7.3 ± 0.7 kcal/mol  ([1,5] hydrogen shift)
* C/C(Cl)=C(/C=N)C(=O)CO, reaction energy +8.9 ± 0.7 kcal/mol
* N[C@@H]1OCC2=C1[C@@H](Cl)CO2, reaction energy +12.1 ± 0.7 kcal/mol
* CC(Cl)/C(=C\N)C(=O)C=O, reaction energy -3.0 ± 0.7 kcal/mol
* C/C(Cl)=C1\C(O)=COC1N, reaction energy +10.8 ± 0.7 kcal/mol  ([1,3] hydrogen shift)
* CC(Cl)=C=C(O)COC=N, reaction energy +33.7 ± 0.7 kcal/mol

COCCC(=N)S(C)(=O)=O
* CS(=O)(=O)C1(N)CCOC1, reaction energy -17.1 ± 0.7 kcal/mol
* C=S(=O)(O)C(=N)CCOC, reaction energy +43.4 ± 0.8 kcal/mol  ([1,3] hydrogen shift)
* COC/C=C(/N)S(C)(=O)=O, reaction energy +4.8 ± 0.7 kcal/mol  ([1,3] hydrogen shift)
* C=COC.CS(=O)O.[C-]#[NH+], reaction energy +50.4 ± 0.7 kcal/mol

CC(=N)B(O)O.c1ccncc1
* C[C@@]1(B(O)O)N[C@@H]2C=C[C@H]1N=C2, reaction energy +10.4 ± 0.9 kcal/mol  ([4+2] cycloaddition)
* C/C(=N\C1C=NC=CC1)B(O)O, reaction energy +14.3 ± 0.8 kcal/mol  (addition)
* N=C(CC1C=CCN=C1)B(O)O, reaction energy +11.6 ± 0.9 kcal/mol  (addition)
* CC(=N)B(O)OC1C=NC=CC1, reaction energy +25.6 ± 0.9 kcal/mol  (addition)

CCC[C@@H]1S[C@@]2(CO2)C[C@H]1O
* CCC[C@@H]1[S+]=C(C[O-])C[C@H]1O, reaction energy +37.9 ± 0.8 kcal/mol  (ring opening)
* CCC[C@@H]1OCC(=S)C[C@H]1O, reaction energy -5.9 ± 0.8 kcal/mol
* CCCCSC1(CC=O)CO1, reaction energy +11.9 ± 0.8 kcal/mol
* CCC[C@@H](C=O)S[C@]1(C)CO1, reaction energy +8.7 ± 0.8 kcal/mol